Easiest reactions found, calculated (electronic energies, gas phase; relative to separate molecules; ±3 kJ/mol)

product, barrier, reaction energy (kJ/mol)

Reactions of N#C/C=C\C1CO1.[CH2-][S+](C)C
C[S+](C)C[C@H]([CH-]C#N)[C@@H]1CO1	56	-51  (addition)